[1,4] hydrogen shift, calculated barrier and reaction energy (gas phase, no zero-point energy; closed-shell steps only)

(barrier, reaction energy; eV)
C1=N/C(=C2\NCCO2)CC1>>C1=[NH+][C-](C2=NCCO2)CC1  1.51 ± 0.03  +0.80 ± 0.03
CC(C)=CN=S>>C=C(C)/C=[NH+]/[S-]  1.51 ± 0.09  -0.30 ± 0.09
NC(=O)c1cccc([O-])c1>>N/C([O-])=C1/C=C=CC(O)=C1  6.34 ± 0.03  +2.18 ± 0.03
CC1=NN(C=S)CN=CC1=O>>CC1=N/[N+](=C/S)C=NC=C1[O-]  1.50 ± 0.04  +1.34 ± 0.04
[O-]c1cccc(C(F)(F)F)c1>>Oc1c[c-]cc(C(F)(F)F)c1  6.30 ± 0.04  +2.10 ± 0.03